Calculated reaction path (gas phase, electronic energies; from a machine-learned potential, ±0.6 kcal/mol)

C#CC1(C)CCN(O)C1 → C#CC1(C)C=NCC1.O (loss of water)

Start (Å)
C -2.082 1.890 1.042
C -1.129 1.205 0.764
C 0.040 0.385 0.448
C 1.174 0.721 1.420
C 0.493 0.575 -1.022
C 0.839 -0.844 -1.464
N -0.174 -1.701 -0.838
O -1.415 -1.367 -1.512
C -0.289 -1.143 0.512
H -2.927 2.488 1.276
H 2.074 0.168 1.148
H 1.396 1.786 1.394
H 0.901 0.453 2.440
H -0.330 0.955 -1.621
H 1.331 1.267 -1.095
H 0.836 -0.993 -2.539
H 1.805 -1.160 -1.063
H -1.721 -2.229 -1.800
H -1.277 -1.352 0.906
H 0.458 -1.647 1.128

Saddle point (Å), 56.0 kcal/mol above the start
C -1.872 2.000 1.312
C -0.989 1.274 0.927
C 0.091 0.399 0.478
C 1.323 0.597 1.368
C 0.427 0.585 -1.014
C 0.958 -0.794 -1.397
N 0.287 -1.775 -0.548
O -1.614 -1.721 -1.399
C -0.329 -1.082 0.468
H -2.657 2.635 1.643
H 2.143 -0.037 1.031
H 1.647 1.636 1.339
H 1.092 0.338 2.400
H -0.481 0.799 -1.570
H 1.148 1.384 -1.176
H 0.850 -1.059 -2.444
H 2.017 -0.899 -1.136
H -2.200 -2.035 -2.108
H -1.426 -1.166 -0.060
H -0.410 -1.621 1.409

Product (Å), -33.6 kcal/mol from the start
C -1.580 2.457 1.814
C -0.821 1.681 1.290
C 0.091 0.725 0.665
C 1.384 0.608 1.487
C 0.376 1.029 -0.822
C 0.409 -0.363 -1.465
N -0.359 -1.245 -0.574
O -0.880 -3.483 -2.335
C -0.535 -0.653 0.535
H -2.248 3.144 2.272
H 2.079 -0.070 0.991
H 1.853 1.586 1.585
H 1.175 0.225 2.485
H -0.443 1.615 -1.237
H 1.300 1.588 -0.951
H -0.030 -0.388 -2.460
H 1.419 -0.769 -1.546
H -1.328 -4.243 -1.966
H -0.796 -2.856 -1.601
H -1.061 -1.126 1.357

Changing bonds at start, saddle and product (Å; atoms numbered as listed): N7–O8 1.45, 2.08, 2.89; C9–H19 1.08, 1.22, 3.08; O8–H19 2.42, 1.46, 0.97